Computed reactions and their energies (electronic energies, gas phase; relative to the pair in contact; products in contact; machine-learned potential)

Reactant: CC1CN1.[N-]=[N+]=[N-]
Product: CC(C[NH-])N=[N+]=[N-]
Reaction energy: +29.3 ± 0.5 kcal/mol

Reactant: CC1CN1.[N-]=[N+]=[N-]
Product: C/C=[NH+]\C[N-]N=[N-]
Reaction energy: +51.5 ± 0.5 kcal/mol

Reactant: CC1CN1.[N-]=[N+]=[N-]
Product: CC([NH-])CN=[N+]=[N-]
Reaction energy: +28.7 ± 0.5 kcal/mol

Reactant: CC1CN1.[N-]=[N+]=[N-]
Product: CC1CN1[NH-].N#N
Reaction energy: +16.4 ± 0.5 kcal/mol

Reactant: CC1CN1.[N-]=[N+]=[N-]
Product: C=CC.[N-]=NN=N
Reaction energy: +56.7 ± 0.6 kcal/mol

Reactant: FC(F)(F)c1ccc(C2CN2)cc1.[Br-]
Product: FC(F)(F)c1ccc([CH-]NCBr)cc1
Reaction energy: +38.9 ± 1.0 kcal/mol

Reactant: O=[N+]([O-])C1CN1.[Br-]
Product: BrC1CN1.O=N[O-]
Reaction energy: +22.4 ± 0.7 kcal/mol

Reactant: O=[N+]([O-])C1CN1.[Br-]
Product: N=CCBr.O=N[O-]
Reaction energy: +11.1 ± 0.7 kcal/mol

Reactant: OCCC1CN1.[Br-]
Product: NCC(Br)CC[O-]
Reaction energy: +26.0 ± 0.6 kcal/mol

Reactant: C#CCC1CN1.[Br-]
Product: N=CCBr.[CH-]=C=C
Reaction energy: +47.5 ± 0.6 kcal/mol

Reactant: C#CCC1CN1.[Br-]
Product: BrCC1CN1.[C-]#C
Reaction energy: +53.3 ± 0.5 kcal/mol

Reactant: Clc1ccc(C2CN2)cc1.[Br-]
Product: Brc1ccc(C2CN2)cc1.[Cl-]
Reaction energy: +12.0 ± 0.8 kcal/mol

Reactant: CS(=O)(=O)C1CN1.[Br-]
Product: CS(=O)[O-].N=CCBr
Reaction energy: +16.0 ± 0.8 kcal/mol

Reactant: CS(=O)(=O)C1CN1.[Br-]
Product: BrC1CN1.CS(=O)[O-]
Reaction energy: +36.5 ± 0.7 kcal/mol

Reactant: CC(=O)C1CN1.[Br-]
Product: C/C([O-])=C\NCBr
Reaction energy: +36.2 ± 0.5 kcal/mol